Calculated relative energies of isomers, kcal/mol (gas phase, electronic energies; best shapes found; machine-learned potential)

CC1=CC([SiH3])CPC1 < C[C@@H]1CPC[C@H]2[SiH2][C@@H]12 < C=PCC(C)/C=C/[SiH3]
0.0, 13.6 ± 0.6, 22.3 ± 0.6

CCC1(Br)CS1 < CC/C(Br)=C/S < SC1(Br)CCC1 < SCC1(Br)CC1
0.0, 0.1 ± 0.4, 7.3 ± 0.4, 10.1 ± 0.4

C/[O+]=C1\[BH2-]C(F)CC1 < B[C@@]1(OC)CC[C@@H]1F < [BH3-]C1(F)CC/C1=[O+]\C
0.0, 16.1 ± 0.6, 35.9 ± 0.6

CC1=CC[C@@H](O)[C@@H]1F < CC1(CF)C=CCO1 < C/C(=C/CC=O)CF < C/C(=C\F)[C@@H]1C[C@@H]1O
0.0, 10.6 ± 0.6, 12.7 ± 0.6, 29.2 ± 0.6

CC(=S)/C=N/C=O < CC(=S)/C=N\C=O < CC1=COC=NS1 < CC1=CN(C=O)S1
0.0, 4.1 ± 0.5, 5.3 ± 0.5, 11.2 ± 0.5

C=C1COCC(Br)C1 < C=C(C)CC(Br)C=O < C=C1COC(CBr)C1 < Br[C@@H]1CO[C@H]2C[C@H]2C1 < C=C(Br)CC(=C)CO < C=C1C[OH+][CH-]C(Br)C1
0.0, 1.5 ± 0.6, 3.2 ± 0.6, 10.3 ± 0.6, 13.3 ± 0.6, 83.0 ± 0.6

Cc1[nH]ccc1Cl < CC1=NCC=C1Cl < C=C1NCC=C1Cl < C=NC(=C)C(=C)Cl
0.0, 11.1 ± 0.5, 20.7 ± 0.5, 38.6 ± 0.5

CCC(=O)C(C)(C)NC < CNC(C)(C)C1(O)CC1 < COC1(C(C)(C)N)CC1
0.0, 21.1 ± 0.6, 27.0 ± 0.6

CCCC1(C)N=C(C)N=C1O < CCCC1(C)N=C(C)OC1=N < CCC/C(C)=C(/O)NCC#N < C=C=NC(C)(CCC)C(=N)O
0.0, 2.6 ± 0.8, 26.6 ± 0.8, 33.0 ± 0.8

C/C=C1\C=CC(OC)=C1 < CCC1=C=CC(OC)=C1 < CCC1=CC(OC)=C=C1
0.0, 68.7 ± 2.0, 69.0 ± 2.0